Lowest calculated barriers found (gas phase, electronic energies; reactants and products apart; closed-shell steps only; from a machine-learned potential)

{"reactant": "C=CN(CC)C(=C)Br", "reactions_kcal_mol": [{"product": "C=C.C=C/N=C(/C)Br", "barrier": 51.4, "reaction_energy": 11.1, "error": 0.6, "type": "loss of ethylene"}, {"product": "C=C/[N+](=C/C)[C-](C)Br", "barrier": 55.9, "reaction_energy": 35.6, "error": 0.6, "type": "[1,4] hydrogen shift"}, {"product": "C=C.C=C(Br)/N=C/C", "barrier": 58.7, "reaction_energy": 15.2, "error": 0.6, "type": "loss of ethylene"}, {"product": "C=C.C=C(Br)/N=C\\C", "barrier": 63.0, "reaction_energy": 20.8, "error": 0.6, "type": "loss of ethylene"}, {"product": "C#C.CC/N=C(/C)Br", "barrier": 66.2, "reaction_energy": 24.9, "error": 0.6, "type": "loss of acetylene"}]}
{"reactant": "C1=CCC=C1.NC(=O)CN=C=S", "reactions_kcal_mol": [{"product": "NC(=O)C/N=C\\SC1C=CC=C1", "barrier": 41.8, "reaction_energy": -4.5, "error": 0.8, "type": "addition"}, {"product": "N=C(CN=C=S)OC1C=CCC1", "barrier": 43.9, "reaction_energy": -0.1, "error": 0.9, "type": "addition"}, {"product": "N=C(CN=C=S)OC1CC=CC1", "barrier": 49.3, "reaction_energy": -0.4, "error": 0.9, "type": "addition"}]}
{"reactant": "O=C1CSN1O[SiH2]CF", "reactions_kcal_mol": [{"product": "O=C(C[S-])[N+](=O)[SiH2]CF", "barrier": 33.3, "reaction_energy": 27.9, "error": 0.6}, {"product": "O=C1CSN1[SiH](O)CF", "barrier": 40.2, "reaction_energy": -76.4, "error": 2.1}, {"product": "C=S.O=C=NO[SiH2]CF", "barrier": 44.1, "reaction_energy": 22.1, "error": 0.6, "type": "retro-[2+2] cycloaddition"}, {"product": "C[SiH](F)ON1SCC1=O", "barrier": 51.6, "reaction_energy": -67.3, "error": 0.6}, {"product": "C=C=O.FC[SiH2]ON=S", "barrier": 53.4, "reaction_energy": 31.2, "error": 0.6, "type": "retro-[2+2] cycloaddition"}, {"product": "FC[Si@@H]1O[C@H]2CSN2O1", "barrier": 59.6, "reaction_energy": -26.6, "error": 0.6}, {"product": "O/C(C=S)=N\\O[SiH2]CF", "barrier": 73.6, "reaction_energy": -9.5, "error": 2.1}]}
{"reactant": "C=NNC(=C=CC)C(C)=O", "reactions_kcal_mol": [{"product": "C/C=C1\\CN=[NH+]\\C1=C(\\C)[O-]", "barrier": 17.4, "reaction_energy": -22.6, "error": 0.8, "type": "ring closure (ring of 5)"}, {"product": "C#N.C/C=C/C(=N)C(C)=O", "barrier": 36.9, "reaction_energy": -27.3, "error": 0.7, "type": "loss of hydrogen cyanide"}, {"product": "C=[NH+]N/C(C#CC)=C(/C)[O-]", "barrier": 55.2, "reaction_energy": 38.0, "error": 0.7, "type": "[1,5] hydrogen shift"}, {"product": "C/C=C1\\CN=[NH+]\\C1=C(/C)[O-]", "barrier": 58.4, "reaction_energy": -20.0, "error": 2.1, "type": "ring closure (ring of 5)"}, {"product": "C=[NH+]N/C(C#CC)=C(\\C)[O-]", "barrier": 62.7, "reaction_energy": 48.3, "error": 0.8, "type": "[1,5] hydrogen shift"}, {"product": "C#N.CC=C=C(N)C(C)=O", "barrier": 67.0, "reaction_energy": -14.9, "error": 0.7, "type": "loss of hydrogen cyanide"}, {"product": "C=[NH+][N-]C(=C=CC)C(C)=O", "barrier": 67.8, "reaction_energy": 16.3, "error": 0.7, "type": "[1,2] hydrogen shift"}, {"product": "C=CC1=C(C(C)=O)NNC1", "barrier": 70.3, "reaction_energy": -21.1, "error": 0.7}]}
{"reactant": "CC(=O)O.COCCN=C=S", "reactions_kcal_mol": [{"product": "COCCNC(=S)OC(C)=O", "barrier": 21.1, "reaction_energy": -7.5, "error": 0.8, "type": "addition"}, {"product": "COC/C=N\\C(=S)C(C)(O)O", "barrier": 58.7, "reaction_energy": 16.4, "error": 0.8, "type": "addition"}]}
{"reactant": "C=C1CC(C)CC1=O", "reactions_kcal_mol": [{"product": "C=CCC(=O)C(=C)C", "barrier": 69.6, "reaction_energy": 18.2, "error": 2.0}, {"product": "C[C@]12C[C@H](CC1=O)C2", "barrier": 69.6, "reaction_energy": 9.5, "error": 2.0}, {"product": "C=C1CC(C)C=C1O", "barrier": 75.2, "reaction_energy": 9.0, "error": 0.4, "type": "[1,3] hydrogen shift"}, {"product": "C=CCC(=C)C(=C)O", "barrier": 75.8, "reaction_energy": 29.1, "error": 0.3}, {"product": "C=C(C)CC(=C)C=O", "barrier": 86.0, "reaction_energy": 19.4, "error": 0.3}, {"product": "C[C@@]12CC(=O)[C@]1(C)C2", "barrier": 86.6, "reaction_energy": 22.6, "error": 2.0}]}
{"reactant": "CS.S=C=NCc1ccccc1", "reactions_kcal_mol": [{"product": "CS/C(S)=N\\Cc1ccccc1", "barrier": 31.2, "reaction_energy": -4.6, "error": 0.9, "type": "addition"}, {"product": "CS[C@@H]1C=CC=C[C@H]1CN=C=S", "barrier": 57.1, "reaction_energy": 10.5, "error": 0.9, "type": "addition"}, {"product": "S=CN(CS)Cc1ccccc1", "barrier": 70.0, "reaction_energy": -9.8, "error": 2.2, "type": "addition"}]}
{"reactant": "C=CC(=C)OC.CN=C=S", "reactions_kcal_mol": [{"product": "C=CC1(OC)C/C(=N/C)S1", "barrier": 24.4, "reaction_energy": -8.3, "error": 0.7, "type": "[2+2] cycloaddition"}, {"product": "C=N[C]SC/C=C(\\C)OC", "barrier": 44.2, "reaction_energy": 23.5, "error": 0.7, "type": "addition"}]}